Calculated reactions, lowest barriers found (gas phase, electronic energies; products apart)

product, barrier, reaction energy (kcal/mol)

From C=CC(=S)C=N
[S-]C1=CC[NH+]=C1	30.7 ± 2.0	4.3 ± 0.4  (ring closure (ring of 5))
N=CC1=CCS1	30.9 ± 0.4	2.9 ± 0.4  (ring closure (ring of 4))
C=CC(S)=C=N	59.8 ± 2.1	9.5 ± 0.4  ([1,3] hydrogen shift)
C=C=C(S)C=N	63.7 ± 0.5	16.0 ± 0.4  ([1,3] hydrogen shift)

* * *

From CON/C(=N/C=O)C1=NC1
CON/C(N=C=O)=C1\CN1	39.0 ± 0.7	-6.1 ± 0.7  ([1,5] hydrogen shift)
C=O.N=C(NC=O)C1=NC1	45.2 ± 0.7	-27.6 ± 0.7  (loss of formaldehyde)